Easiest reactions found, calculated (gas phase, no zero-point energy; reactants and products apart; machine-learned potential)

From N#CCc1ccc(F)cc1.[CH2-][S+](C)C

| product | barrier (kcal/mol) | reaction energy (kcal/mol) |
|---|---|---|
| C[S+](C)CC1C=C(F)[CH-]C=C1CC#N | 26 ± 1 | +14 ± 1 |

From C/C=C(/OC)C(N)(N)F

| product | barrier (kcal/mol) | reaction energy (kcal/mol) |
|---|---|---|
| C/C=C(/OC)C(=N)N.F | 24 ± 1 | +7 ± 1 |
| CC[C@]1(OC)N[C@]1(N)F | 65 ± 1 | +14 ± 1 |

From C=C(NC)OC(=O)Cl

| product | barrier (kcal/mol) | reaction energy (kcal/mol) |
|---|---|---|
| C=C=NC.O=C(O)Cl | 28 ± 1 | +19 ± 1 |
| C=C=O.CNC(=O)Cl | 34 ± 1 | +3 ± 1 |
| CNC(=O)CC(=O)Cl | 36 ± 1 | -26 ± 1 |
| C#CNC.O=C(O)Cl | 37 ± 1 | +35 ± 1 |
| C/N=C1\CC(O)(Cl)O1 | 66 ± 1 | +9 ± 1 |

From C=NC1(C)C=NCCCO1

| product | barrier (kcal/mol) | reaction energy (kcal/mol) |
|---|---|---|
| C/N=C(C)\C=N/CCC=O | 45 ± 1 | -1 ± 1 |
| C/N=C(C)/C=N\CCC=O | 54 ± 1 | 0 ± 1 |
| C=COC(C)(CN=C)N=C | 64 ± 1 | +17 ± 1 |
| C.C=NC1=CN=CCCO1 | 75 ± 2 | +14 ± 1 |

From C=C(F)C(C)(O)O

| product | barrier (kcal/mol) | reaction energy (kcal/mol) |
|---|---|---|
| C=C(F)C(C)=O.O | 44 ± 1 | +7 ± 1 |
| C[C@]1(O)O[C@]1(C)F | 64 ± 1 | +3 ± 1 |
| C#CC(C)(O)O.F | 70 ± 1 | +29 ± 1 |
| C=C(O)C(=C)F.O | 71 ± 1 | +16 ± 1 |
| C=C1OC1(C)O.F | 71 ± 1 | +30 ± 1 |
| C.C=C(F)C(=O)O | 81 ± 1 | -1 ± 1 |
| C=CF.CC(=O)O | 82 ± 1 | -1 ± 1 |

From C[C@]1(O)SNN[C@@H]1F

| product | barrier (kcal/mol) | reaction energy (kcal/mol) |
|---|---|---|
| CC1(O)[CH-][NH+]=NS1.F | 39 ± 1 | +21 ± 1 |
| CC(=O)C(F)NNS | 43 ± 1 | +9 ± 1 |
| CC1(O)C=NNS1.F | 48 ± 1 | +5 ± 1 |
| C=C1SNNC1F.O | 68 ± 1 | +24 ± 1 |
| C[C@@]1(F)SNN[C@H]1O | 71 ± 1 | -2 ± 1 |
| C.O=C1SNNC1F | 94 ± 1 | +8 ± 1 |